Lowest calculated barriers found (electronic energies, gas phase; products apart; machine-learned potential)

CC/C(C)=C(\C)CCl

| product | barrier (kcal/mol) | reaction energy (kcal/mol) |
|---|---|---|
| C=C(C)C(=C)CC.Cl | 43.2 ± 0.6 | 15.2 ± 0.6 |
| C=C(C)C(C)(Cl)CC | 45.2 ± 0.6 | -1.4 ± 0.6 |
| C.C=C(C)C(=C)CCl | 78.0 ± 2.1 | 18.5 ± 0.6 |